Computed reactions, easiest found (gas phase, no zero-point energy; relative to separate molecules; products apart, ions in contact; closed-shell steps only)

S=C1CC=NO1.[BH-]1=C=CC[N+]#C1

| product | barrier (kcal/mol) | reaction energy (kcal/mol) |
|---|---|---|
| [BH-]1=C=NCC=C1/[S+]=C1\CC=NO1 | 4.3 ± 2.2 | -5.4 ± 2.2 |
| B1C#[N+]CC=C1.[S-]c1ccno1 | 6.4 ± 0.8 | -15.3 ± 2.2 |

C=C1C=[O+][SiH]=C1[S-]

| product | barrier (kcal/mol) | reaction energy (kcal/mol) |
|---|---|---|
| C=C1C[O+]=[Si]=C1[S-] | 15.6 ± 0.5 | -28.7 ± 0.5 |
| C=C(C=O)C1[Si-]=[S+]1 | 17.9 ± 0.5 | -26.4 ± 0.5 |
| C1=C2CSC2=[SiH]O1 | 18.3 ± 2.1 | -13.9 ± 0.5 |
| C=C=CO[SiH]=C=S | 36.6 ± 0.6 | 22.9 ± 0.5 |
| C=C1[CH-][O+]=[Si]=C1S | 42.1 ± 2.1 | -7.4 ± 0.5 |

NC(S)(S)/N=C(\O)Br

| product | barrier (kcal/mol) | reaction energy (kcal/mol) |
|---|---|---|
| N/C(S)=N/C(=O)Br.S | 15.7 ± 0.6 | -9.3 ± 0.6 |
| N/C(S)=N\C(=O)Br.S | 20.4 ± 0.6 | -10.4 ± 0.6 |
| [NH3+]C([S-])(S)/N=C(\O)Br | 28.0 ± 0.6 | 9.2 ± 0.6 |

COC=C=C1OC1(C)C

| product | barrier (kcal/mol) | reaction energy (kcal/mol) |
|---|---|---|
| C=C(C)C(O)=C=COC | 49.8 ± 0.4 | -19.8 ± 0.4 |
| C#CC1OC1(C)C.C=O | 50.3 ± 0.4 | 7.4 ± 0.4 |

C[C@H]1OCCC[C@@H]1CP

| product | barrier (kcal/mol) | reaction energy (kcal/mol) |
|---|---|---|
| C=CC(CP)CCCO | 72.3 ± 0.6 | 18.4 ± 0.6 |
| C/C=C(\CP)CCCO | 80.7 ± 0.6 | 12.7 ± 0.6 |
| C=CC[C@H](CP)[C@@H](C)O | 82.3 ± 0.7 | 14.7 ± 0.6 |
| CCC(CP)CCC=O | 93.7 ± 2.1 | 5.6 ± 0.6 |
| CCC[C@@H]1CPO[C@@H]1C | 104.9 ± 2.1 | -16.4 ± 0.6 |

C[C@H]1C[C@@H](C)[C@@H]1N

| product | barrier (kcal/mol) | reaction energy (kcal/mol) |
|---|---|---|
| C/C=C/N.C=CC | 70.8 ± 2.1 | 20.4 ± 0.5 |
| CC1=CC(C)C1.N | 76.7 ± 0.5 | 19.0 ± 0.5 |
| CCCC(C)C=N | 88.3 ± 0.5 | -5.4 ± 0.5 |

CC(S)C(F)(Cl)Cl

| product | barrier (kcal/mol) | reaction energy (kcal/mol) |
|---|---|---|
| C[C@H](Cl)[C@@](F)(S)Cl | 58.0 ± 0.6 | 0.6 ± 0.5 |
| C/C(S)=C(/F)Cl.Cl | 59.5 ± 0.5 | 16.7 ± 0.5 |
| C[C@H]1S[C@@]1(F)Cl.Cl | 59.6 ± 0.6 | 16.4 ± 0.5 |
| CC1SC1(Cl)Cl.F | 60.0 ± 0.5 | 14.2 ± 0.5 |
| C/C(S)=C(\F)Cl.Cl | 60.2 ± 0.5 | 17.2 ± 0.5 |
| CC(S)=C(Cl)Cl.F | 70.3 ± 0.5 | 12.2 ± 0.5 |
| CC(F)C(S)(Cl)Cl | 73.9 ± 0.5 | 3.0 ± 0.5 |

C/C=N/CC=N.[C-]1=C[SiH2]C=[NH+]1

| product | barrier (kcal/mol) | reaction energy (kcal/mol) |
|---|---|---|
| CC(NCC=N)C1=C[SiH2]C=N1 | -6.6 ± 0.8 | -74.0 ± 0.8 |

C[C@]1(O)N=CN[C@H]1O

| product | barrier (kcal/mol) | reaction energy (kcal/mol) |
|---|---|---|
| C[C@]1([O-])NC=[NH+][C@H]1O | 40.6 ± 0.6 | 19.0 ± 0.6 |
| CC1(O)C=NC=N1.O | 53.3 ± 0.6 | 21.3 ± 0.6 |
| CC(O)(C=O)/N=C\N | 57.2 ± 0.6 | 8.0 ± 0.6 |

C/N=C1\C=CPCC1C

| product | barrier (kcal/mol) | reaction energy (kcal/mol) |
|---|---|---|
| C/N=C1/[C@@H](C)CP2C[C@H]12 | 43.9 ± 2.1 | -3.2 ± 0.6 |
| CNC1=CC=PCC1C | 54.4 ± 0.6 | -4.6 ± 0.6 |
| C=NC1=CCPCC1C | 74.7 ± 0.7 | 3.0 ± 0.6 |

C[BH-](C)C(C)C#[O+]

| product | barrier (kcal/mol) | reaction energy (kcal/mol) |
|---|---|---|
| CB(C)C(C)C=O | 7.3 ± 0.5 | -27.2 ± 0.5 |
| CBC(C)C(C)=O | 19.1 ± 0.5 | -22.1 ± 0.5 |
| CB(C)C(C)=C=O.[H][H] | 23.5 ± 0.5 | -6.6 ± 0.5 |
| CCC(=O)B(C)C | 24.8 ± 0.5 | -25.9 ± 0.5 |
| C.CBC1CC1=O | 81.5 ± 0.5 | 17.7 ± 0.5 |

CC1=C=C(O)CCC1

| product | barrier (kcal/mol) | reaction energy (kcal/mol) |
|---|---|---|
| CC1=CC(=O)CCC1 | 20.5 ± 0.3 | -51.0 ± 0.3 |
| C=C.C=C(O)C#CC | 51.7 ± 0.3 | 22.3 ± 0.3 |
| C=C.C=C(C)C#CO | 58.3 ± 0.3 | 34.2 ± 0.3 |
| C=CCC(O)=C=CC | 64.1 ± 0.4 | 1.8 ± 0.3 |